Calculated reactions (gas phase, no zero-point energy; machine-learned potential)

CO[CH:1]1[CH2:2][CH2:3][O:4]1>>CO[CH:1]=[CH2:2].[CH2:3]=[O:4]
broken C1-O4, C2-C3
Ea = 2.31 ± 0.01 eV

CO[CH:1]1[CH2:2][CH2:3][O:4]1>>CO[CH:1]=[O:4].[CH2:2]=[CH2:3]
broken C1-C2, C3-O4
Ea = 2.37 ± 0.01 eV

C1C[CH:2]([O:3][CH3:4])[O:1]1>>C(C[CH:2]=[O:3])[O:1][CH3:4]
broken O1-C2, O3-C4; formed O1-C4
Ea = 3.16 ± 0.01 eV

CO[CH:3]1[CH2:1]C[O:2]1>>CO/[CH:3]=[CH:1]\C[OH:2]
broken C1-H4, O2-C3; formed O2-H4
Ea = 3.97 ± 0.01 eV

* * *

N#Cc1ccc([CH:4]2[CH2:1][CH2:2][O:3]2)cc1>>N#Cc1ccc([CH:4]=[CH2:1])cc1.[CH2:2]=[O:3]
broken C1-C2, O3-C4
Ea = 2.38 ± 0.09 eV

N#Cc1ccc([CH:4]2[CH2:1][CH2:2][O:3]2)cc1>>N#Cc1ccc([CH:4]=[O:3])cc1.[CH2:1]=[CH2:2]
broken C1-C4, C2-O3
Ea = 2.69 ± 0.04 eV

N#Cc1ccc([CH:3]2[CH2:1]C[O:2]2)cc1>>N#Cc1ccc(/[CH:3]=[CH:1]/C[OH:2])cc1
broken C1-H4, O2-C3; formed O2-H4
Ea = 3.90 ± 0.04 eV

N#Cc1ccc(C2[CH2:1][CH2:2][O:3]2)cc1>>N#Cc1ccc(C([CH:1]=[CH2:2])[OH:3])cc1
broken C1-H4, C2-O3; formed O3-H4
Ea = 4.09 ± 0.04 eV